Isomers by computed energy, kJ/mol (gas phase, no zero-point energy; best shapes found; machine-learned potential, ±3 kJ/mol)

| isomer | energy |
|---|---|
| CS(=O)(=O)C(Br)CCC#N | 0 |
| CS(=O)(=O)C1(Br)CCC1=N | 81 |
| CS(=O)(=O)C(Br)CC=C=N | 114 |
| C=S(=O)(O)C(Br)CCC#N | 193 |
| CS1(=O)(O)C(Br)CC1C#N | 256 |

| isomer | energy |
|---|---|
| CC1([SiH3])CNN=C(Br)N1 | 0 |
| C/C([SiH3])=C/NNC(=N)Br | 35 |
| C=C([SiH3])CNNC(=N)Br | 55 |
| C=[NH+][N-]/C(Br)=N\C(C)[SiH3] | 114 |

| isomer | energy |
|---|---|
| Cc1sncc1Cl | 0 |
| C/C(S)=C(\Cl)C#N | 66 |
| CC(=S)C(Cl)C#N | 84 |
| C=C(S)C(Cl)C#N | 96 |
| CC(=S)N=C=CCl | 188 |

| isomer | energy |
|---|---|
| OC(Br)CCc1ccncc1 | 0 |
| O[C@]1(Br)CCC2=CCN=C[C@H]21 | 70 |
| Br[C@H]1CC[C@]2(C=CN=CC2)O1 | 92 |
| OC(Br)CCC1=C=CN=CC1 | 314 |

| isomer | energy |
|---|---|
| CSC(N)(C=N)CF | 0 |
| CSC(N)/C(N)=C/F | 7 |
| N[C@H]1SC[C@@H](F)[C-]1[NH3+] | 132 |

| isomer | energy |
|---|---|
| CCC(Br)COC=O | 0 |
| O=CCCC(Br)CO | 51 |
| O/C=C/CC(Br)CO | 83 |
| OC[C@]1(Br)CC[C@H]1O | 94 |